Computed reactions and their energies (gas phase, no zero-point energy; relative to separate molecules; products apart, ions in contact; closed-shell steps only; from a machine-learned potential, ±0.6 kcal/mol)

CC(C)(C[BH2:1])O[CH3:2] → CC1(C)C[BH:1][CH2:2]O1.[H:3][H:4] (loss of hydrogen): broken B1-H3, C2-H4; formed B1-C2, H3-H4; energy change +7.3 kcal/mol

CC(C)(O[CH3:3])[CH2:2][BH2:1] → CC(C)(O[CH2:3][BH2:1])[CH3:2] (rearrangement): broken B1-C2, C3-H4; formed B1-C3, C2-H4; energy change +0.4 kcal/mol

B[CH2:1][C:2](C)(C)[O:3]C → B[CH:1]=[C:2](C)C.C[OH:3] (loss of methanol): broken C1-H4, C2-O3; formed O3-H4; energy change +13.1 kcal/mol

B[CH2:1][C:2](C)(OC)[CH3:3] → B/[CH:1]=[C:2](/C)OC.[CH4:3] (loss of methane): broken C1-H4, C2-C3; formed C3-H4; energy change +12.2 kcal/mol

CC(N)(CBr)C(=C=C=[CH2:1])[OH:2] → CC(N)(CBr)C(C#C[CH3:1])=[O:2] ([1,5] hydrogen shift): broken O2-H3; formed C1-H3; energy change -15.5 kcal/mol

C=C=[C:1]=C(C(C)(N)CBr)[OH:2] → C=C=[CH:1]C(C(C)(N)CBr)=[O:2] ([1,3] hydrogen shift): broken O2-H3; formed C1-H3; energy change -15.8 kcal/mol

FC1(Br)O[N:3]=[CH:2]1.S=CN1O[PH:1]1 → F[C@@]1(Br)O[NH:3][C@H:2]1[P:1]1ON1C=S (addition): broken P1-H4; formed P1-C2, H4-N3; energy change -29.5 kcal/mol

C=C(C)/C=C\[CH:1]([NH2:2])[OH:3] → C=C(C)/C=C\[CH:1]=[O:3].[NH3:2] (loss of ammonia): broken C1-N2, O3-H4; formed N2-H4; energy change +6.8 kcal/mol

C=C(C)/C=C\[CH:1]([NH2:2])[OH:3] → C=C(C)/C=C\[CH:1]=[NH:2].[OH2:3] (loss of water): broken C1-O3, N2-H4; formed O3-H4; energy change +8.4 kcal/mol

C[C:2](/C=C\C(N)[OH:3])=[CH2:1] → C[C:2]1([CH3:1])C=CC(N)[O:3]1 (rearrangement): broken O3-H4; formed C1-H4, C2-O3; energy change -15.7 kcal/mol

C=C(C)/C=[CH:1]\[CH:2](N)[OH:3] → C=C(C)C=[C:1]=[CH:2]N.[OH2:3] (loss of water): broken C1-H4, C2-O3; formed O3-H4; energy change +22.7 kcal/mol

C=C(C)/[CH:1]=[CH:2]\C(N)[OH:3] → C=C(C)[CH2:1][C@H:2]1[C@H](N)[O:3]1 (rearrangement): broken O3-H4; formed C1-H4, C2-O3; energy change +8.5 kcal/mol

CC1=C2[CH2:1][CH:2]2[S:3][C:4]1=O → CC(C(=[CH2:1])[CH:2]=[S:3])=[C:4]=O (rearrangement): broken C1-C2, S3-C4; energy change -10.7 kcal/mol

CC1=[C:1]2[CH2:2][CH:3]2SC1=O → CC1=[CH:1][C:3](=[CH2:2])SC1=O (rearrangement): broken C1-C2, C3-H4; formed C1-H4; energy change -44.3 kcal/mol

CC1=[C:1]2[CH2:2][CH:3]2SC1=O → Cc1c(=O)s[cH:3][cH:2][cH:1]1 (rearrangement): broken C1-C3, C2-H4; formed C1-H4; energy change -46.2 kcal/mol

CC1=C2C([CH2:1]2)[S:2][C:3]1=O → CC(C1=[CH:1]C1[SH:2])=[C:3]=O (rearrangement): broken C1-H4, S2-C3; formed S2-H4; energy change +24.1 kcal/mol

CC1=C2C[CH:1]2[S:2]C1=[O:3] → C/C(C1=[CH:1]C1)=C1/[S:2][O:3]1 ([1,5] shift of a group): broken C1-S2; formed S2-O3; energy change +60.5 kcal/mol

CC/[C:1](O[BH3-:2])=[O+]/C → CC[CH:1](OC)O[BH2:2] ([1,3] hydrogen shift): broken B2-H3; formed C1-H3; energy change -21.1 kcal/mol

CC/C(O[BH3-:3])=[O+:1]/[CH3:2] → CCC(O[BH2:3])=[O:1].[CH4:2] (loss of methane): broken O1-C2, B3-H4; formed C2-H4; energy change -31.7 kcal/mol

[BH3-][O:2]/C(=[O+]\C)[CH2:1]C → [BH3-][OH+:2]/C(OC)=[CH:1]\C ([1,3] hydrogen shift): broken C1-H3; formed O2-H3; energy change +31.3 kcal/mol

C[CH2:1]/[C:2]([O:3][BH3-:5])=[O+:4]/C → C[CH2:1][O:4]C.[BH3:5].[C-:2]#[O+:3] (fragmentation): broken C1-C2, C2-O4, O3-B5; formed C1-O4; energy change +44.9 kcal/mol

C[C@H](F)C(=[CH2:1])[C@@:2](C)(F)[Cl:3] → CC(F)/C([CH2:1][Cl:3])=[C:2](/C)F ([1,3] shift of a group): broken C2-Cl3; formed C1-Cl3; energy change -1.3 kcal/mol

C=C([C@H](C)F)[C@:1](F)([CH3:2])[Cl:3] → C=C(C(C)F)[C:1](F)=[CH2:2].[ClH:3] (loss of hydrogen chloride): broken C1-Cl3, C2-H4; formed Cl3-H4; energy change +16.9 kcal/mol

C=C([C@@](C)(F)Cl)[C@H:1]([CH3:2])[F:3] → C=C(C(C)(F)Cl)[CH:1]=[CH2:2].[FH:3] (loss of hydrogen fluoride): broken C1-F3, C2-H4; formed F3-H4; energy change +12.8 kcal/mol

C[C@](F)(Cl)C(=[CH2:1])[C@H:2](C)[F:3] → CC(F)(Cl)/C([CH2:1][F:3])=[CH:2]\C ([1,3] shift of a group): broken C2-F3; formed C1-F3; energy change +3.6 kcal/mol

C=C([C@H](C)F)[C@@:1](Cl)([CH3:2])[F:3] → C=C(C(C)F)[C:1](Cl)=[CH2:2].[FH:3] (loss of hydrogen fluoride): broken C1-F3, C2-H4; formed F3-H4; energy change +15.4 kcal/mol

C[C@H](F)C(=[CH2:1])[C@:2](C)(Cl)[F:3] → CC(F)/C([CH2:1][F:3])=[C:2](\C)Cl ([1,3] shift of a group): broken C2-F3; formed C1-F3; energy change +3.0 kcal/mol

C/[NH+]=C1\[C@@:1]2(N=[CH2:2])[BH2-][C@:3]12[CH3:4] → C/[NH+]=C1\[C:1](=N\[CH3:2])[BH2-][C:3]1=[CH2:4] (rearrangement): broken C1-C3, C4-H5; formed C2-H5; energy change -1.2 kcal/mol

C=[N:3][C@@:2]12/C(=[NH+]\C)[C@@:4]1([CH3:5])[BH2-:1]2 → C=[NH:3].CNC1=[C:2]([BH2:1])[C:4]1=[CH2:5] (fragmentation): broken B1-C4, C2-N3, C5-H6; formed N3-H6; energy change +30.1 kcal/mol

CC#CC#CC([CH3:1])=[NH:2] → CC#CC#CC(=[CH2:1])[NH2:2] ([1,3] hydrogen shift): broken C1-H3; formed N2-H3; energy change +3.6 kcal/mol

CC([C:2]#CC#[C:1]C)=[NH:3] → CC1=[N:3][C:2]1=C=C=[CH:1]C (rearrangement): broken N3-H4; formed C1-H4, C2-N3; energy change +29.9 kcal/mol

CC#CC#[C:1][C:2](C)=[NH:3] → CC#CC#[CH:1].C[C:2]#[N:3] (fragmentation): broken C1-C2, N3-H4; formed C1-H4; energy change +9.0 kcal/mol

CC#CC#[C:1][C:2](=N)[CH3:3] → CC#CC#[CH:1].N=[C:2]=[CH2:3] (fragmentation): broken C1-C2, C3-H4; formed C1-H4; energy change +36.9 kcal/mol

CC#C[C:1]#[C:2]C(C)=[NH:3] → CC#C/[CH:1]=[C:2]1C(C)=[N:3]\1 (rearrangement): broken N3-H4; formed C1-H4, C2-N3; energy change +18.3 kcal/mol

O=C1C(Cl)=C=C[CH:2]([Cl:3])[NH:1]1 → O=C1C(Cl)=C=C[CH:2]=[N:1]1.[ClH:3] (loss of hydrogen chloride): broken N1-H4, C2-Cl3; formed Cl3-H4; energy change +30.1 kcal/mol

O=C1N[CH:1](Cl)[CH:2]=C=C1Cl → [O-]C(/[NH+]=[CH:1]/Cl)=C(\Cl)C#[CH:2] (ring opening): broken C1-C2; energy change +20.6 kcal/mol

ClC1=C=CC(Cl)[NH:2]C1=[O:1] → ClC1=C=CC(Cl)[N:2]=C1[OH:1] ([1,3] hydrogen shift): broken N2-H3; formed O1-H3; energy change +10.5 kcal/mol

O=[C:1]1[NH:2][CH:3](Cl)C=C=[C:4]1Cl → Cl/[CH:3]=C\C#[C:4]Cl.O=[C:1]=[NH:2] (retro-[4+2] cycloaddition): broken C1-C4, N2-C3; energy change +3.2 kcal/mol

C/[N:1]=C1/CC1N.NOC1=C([SH:2])C1 → C/[NH+:1]=C1/CC1N.NOC1=C([S-:2])C1 (hydrogen transfer between molecules): broken S2-H3; formed N1-H3; energy change -1.0 kcal/mol

C/[N:1]=[C:2]1/CC1N.NO[C:3]1=C([SH:4])C1 → C[NH:1][C@@:2]1([C@:3]2(ON)CC2=[S:4])C[C@@H]1N (addition): broken S4-H5; formed N1-H5, C2-C3; energy change -50.5 kcal/mol

CC[C:1](CS)=[S:2].NC(N)(N)[CH2:3]Cl → CC[C@:1](CS)([SH:2])[C@H:3](Cl)C(N)(N)N (addition): broken C3-H4; formed C1-C3, S2-H4; energy change -14.0 kcal/mol